Lowest calculated barriers found (gas phase, electronic energies; reactants and products apart; from a machine-learned potential, ±0.6 kcal/mol)

Reactions of O[C@@]1(S)[SiH2][C@@H]2C=C[C@@H]21
- O.S=C1[SiH2][C@@H]2C=C[C@H]12: Ea = 41 kcal/mol, ΔE = 10 kcal/mol
- OC(=S)[SiH2]C1C=CC1: Ea = 42 kcal/mol, ΔE = -16 kcal/mol
- O=C1[SiH2][C@@H]2C=C[C@H]12.S: Ea = 51 kcal/mol, ΔE = 11 kcal/mol
Reactions of ClCC1=C2CSN12
- ClCC1=NC12CS2: Ea = 1 kcal/mol, ΔE = -51 kcal/mol
Reactions of BO.COS(C)(=O)=O
- BOS(C)(=O)(O)OC: Ea = 41 kcal/mol, ΔE = 39 kcal/mol
- CO[SH](C)(=O)OBO: Ea = 41 kcal/mol, ΔE = 5 kcal/mol
- C.CS(=O)(=O)OBO: Ea = 49 kcal/mol, ΔE = -54 kcal/mol
- COS(C)=O.OBO: Ea = 61 kcal/mol, ΔE = -33 kcal/mol
- C.COS(=O)OBO: Ea = 63 kcal/mol, ΔE = -38 kcal/mol
- COS(C)(O)OBO: Ea = 80 kcal/mol, ΔE = -7 kcal/mol